Computed reactions, easiest found (electronic energies, gas phase; reactants and products apart; ±0.6 kcal/mol)

# C=C(C)CC(=O)Cl.CN

| product | barrier (kcal/mol) | reaction energy (kcal/mol) |
|---|---|---|
| C=C(C)CC(=O)NC.Cl | 6.5 | -15.7 |
| C=C(C)CC(O)(Cl)NC | 25.3 | -8.0 |
| CNC(C)(C)CC(=O)Cl | 48.1 | -20.0 |

---

# CN.O=C(Cl)CO

| product | barrier (kcal/mol) | reaction energy (kcal/mol) |
|---|---|---|
| C[NH2+]C([O-])(Cl)CO | 0.9 | +0.5 |
| CNC(=O)CO.Cl | 4.9 | -16.6 |
| CNC(O)(Cl)CO | 28.6 | -9.2 |

---

# CN.NCCC(=O)Cl

| product | barrier (kcal/mol) | reaction energy (kcal/mol) |
|---|---|---|
| CNC(O)(Cl)CCN | 27.7 | -9.7 |

---

# C=CCCC(=O)Cl.CN

| product | barrier (kcal/mol) | reaction energy (kcal/mol) |
|---|---|---|
| C=CCCC(=O)NC.Cl | 3.3 | -14.5 |
| CNCCCCC(=O)Cl | 51.9 | -18.5 |

---

# CC(C)(C)CC(=O)Cl.CN

| product | barrier (kcal/mol) | reaction energy (kcal/mol) |
|---|---|---|
| CNC(=O)CC(C)(C)C.Cl | 4.0 | -14.1 |
| CC(C)(C)C.CNC(=O)Cl | 72.3 | -12.0 |

---

# CC(=O)NCC(=O)Cl.CN

| product | barrier (kcal/mol) | reaction energy (kcal/mol) |
|---|---|---|
| CNC(O)(Cl)CNC(C)=O | 29.7 | -11.8 |